Calculated relative energies of isomers, kJ/mol (gas phase, no zero-point energy; best shapes found)

isomer,energy
CC1C=C/C(=C\[SiH3])C1,0
C=CC(C)CC#C[SiH3],108 ± 2
C[C@H]1C(C#C[SiH3])[C@@H]1C,118 ± 2
CC1CCC(=C=[SiH2])C1,124 ± 2
C=C=C([SiH3])C/C=C/C,130 ± 2
C[C@H]1C=C=C([SiH3])[C@@H]1C,265 ± 9